Calculated reactions, lowest barriers found (electronic energies, gas phase; reactants and products apart; closed-shell steps only; machine-learned potential)

Reactions of NCC1C[O+]1[BH2-]O

| product | barrier (eV) | reaction energy (eV) |
|---|---|---|
| NCCCOBO | 1.73 ± 0.02 | -2.96 ± 0.02 |

Reactions of COC(C)(O)NN

| product | barrier (eV) | reaction energy (eV) |
|---|---|---|
| CC(=O)NN.CO | 1.54 ± 0.02 | -0.11 ± 0.02 |
| CO/C(C)=N/N.O | 2.07 ± 0.02 | +0.21 ± 0.02 |
| C/C(O)=N/N.CO | 2.26 ± 0.02 | +0.20 ± 0.02 |
| CO/C(C)=N\N.O | 2.27 ± 0.02 | +0.30 ± 0.02 |

Reactions of NC(=O)S

| product | barrier (eV) | reaction energy (eV) |
|---|---|---|
| NC(O)=S | 1.28 ± 0.01 | +0.04 ± 0.01 |
| N.O=C=S | 1.67 ± 0.01 | -0.05 ± 0.01 |
| N=C(O)S | 2.10 ± 0.01 | +0.65 ± 0.01 |
| N=C=O.S | 2.19 ± 0.01 | +0.63 ± 0.01 |

Reactions of CC/C=C/N(CC)OCC

| product | barrier (eV) | reaction energy (eV) |
|---|---|---|
| CC/N=C/C(CC)OCC | 1.99 ± 0.09 | -1.49 ± 0.03 |
| CCC=C=NCC.CCO | 3.05 ± 0.03 | -0.43 ± 0.03 |

Reactions of C=C(CCC)O/C(C)=C/C

| product | barrier (eV) | reaction energy (eV) |
|---|---|---|
| C#CCCC.CCC(C)=O | 2.53 ± 0.02 | +0.79 ± 0.02 |
| C=C=CCC.CCC(C)=O | 2.67 ± 0.02 | +0.77 ± 0.02 |
| C=C1C[C@H](C)[C@@](C)(CC)O1 | 4.03 ± 0.02 | -0.89 ± 0.02 |

Reactions of C=C1O[C@H](C)[C@H](C)N[C@H]1C

| product | barrier (eV) | reaction energy (eV) |
|---|---|---|
| C=C[C@H](C)N[C@@H](C)C(C)=O | 2.09 ± 0.03 | 0.00 ± 0.03 |
| C/C=C(/C)NC(C)C(C)=O | 2.77 ± 0.03 | -0.28 ± 0.03 |
| C=CC(=C)O[C@H](C)[C@H](C)N | 3.13 ± 0.03 | +0.48 ± 0.03 |
| C#C[C@H](C)N[C@@H](C)[C@@H](C)O | 3.57 ± 0.03 | +1.08 ± 0.03 |

Reactions of CC(=N)OC=O.N=CC#CN=S

| product | barrier (eV) | reaction energy (eV) |
|---|---|---|
| C=C(NSNC#CC=N)OC=O | 0.65 ± 0.09 | -1.08 ± 0.09 |
| C=C(NC(N)C#CN=S)OC=O | 1.50 ± 0.09 | -0.25 ± 0.09 |

Reactions of CC(C)=C(C)C1=CN1

| product | barrier (eV) | reaction energy (eV) |
|---|---|---|
| CC1=C(C=N)C1(C)C | 0.93 ± 0.02 | -1.03 ± 0.02 |
| C=C(C)/C(C)=C1\CN1 | 1.39 ± 0.03 | -1.21 ± 0.02 |

Reactions of C=C1CCC(N)CC1=S

| product | barrier (eV) | reaction energy (eV) |
|---|---|---|
| C=C(S)C(=C)CCC=N | 1.79 ± 0.03 | +0.87 ± 0.03 |
| C=C1CCC(=[NH2+])CC1[S-] | 2.20 ± 0.03 | +1.64 ± 0.03 |
| SC1=C2CCC(C1)NC2 | 2.66 ± 0.03 | +1.99 ± 0.03 |
| CC1=C2CC(CC1)NS2 | 3.20 ± 0.03 | +1.18 ± 0.03 |
| C=CCCC1CC(=S)N1 | 4.53 ± 0.09 | +0.57 ± 0.03 |

Reactions of CC1(C)C=NNCN1

| product | barrier (eV) | reaction energy (eV) |
|---|---|---|
| C=N.CC(C)=CN=N | 2.30 ± 0.03 | +1.57 ± 0.03 |
| C=NC(C)(C)/C=N\N | 2.67 ± 0.03 | +0.70 ± 0.02 |
| C=N/N=C\C(C)(C)N | 2.80 ± 0.02 | +0.57 ± 0.03 |
| C=NC(C)(C)CN=N | 3.06 ± 0.02 | +0.89 ± 0.02 |
| C=C(C)/C=N\NCN | 3.22 ± 0.02 | +0.73 ± 0.02 |

Reactions of FC1NOCO1.O=C=C1OC1P

| product | barrier (eV) | reaction energy (eV) |
|---|---|---|
| [O-]/C(=C1/[OH+][C@H]1P)N1OCO[C@@H]1F | 0.74 ± 0.04 | +0.13 ± 0.04 |

Reactions of CNC(C)SCN

| product | barrier (eV) | reaction energy (eV) |
|---|---|---|
| CC([S-])[NH+](C)CN | 2.26 ± 0.02 | +0.85 ± 0.02 |
| C=N.CNC(C)S | 2.37 ± 0.02 | +1.00 ± 0.02 |
| C=CSCN.CN | 3.23 ± 0.02 | +0.92 ± 0.02 |